Calculated reaction energies (gas phase, no zero-point energy; products apart; closed-shell steps only)

reactant: C[C@H]1C[C@@]1(C#CS)C(=N)Cl
product: C[C@H]1C[C@]1(C#N)C#CS.Cl
reaction energy: +6.4 ± 0.7 kcal/mol

reactant: C[C@H]1C[C@@]1(C#CS)C(=N)Cl
product: C[C@H]1C[C@@]1(C=C=S)C(=N)Cl
reaction energy: -12.5 ± 0.7 kcal/mol

reactant: NCCC(O)N=O
product: OC1CCNN1O
reaction energy: -0.1 ± 0.5 kcal/mol

reactant: NCCC(O)N=O
product: N=O.NCCC=O
reaction energy: +21.9 ± 0.5 kcal/mol

reactant: NCCC(O)N=O
product: [NH2+]=CCC(O)N[O-]
reaction energy: +38.6 ± 2.1 kcal/mol

reactant: NCCC(O)N=O
product: NCCC([O-])[NH+]=O
reaction energy: +34.7 ± 0.5 kcal/mol

reactant: NCCC(O)N=O
product: NCC/C(O)=N\O
reaction energy: -20.3 ± 0.5 kcal/mol

reactant: NCCC(O)N=O
product: C=CC(O)N=O.N
reaction energy: +17.9 ± 0.5 kcal/mol

reactant: CCC(N=O)c1ccc(OC)cc1
product: CCC1=NO[C@H]2C=C(OC)C=C[C@@H]12
reaction energy: +2.3 ± 0.9 kcal/mol

reactant: CCC(N=O)c1ccc(OC)cc1
product: COC1=C[C@H]2CC[C@@H](N=O)C2=CC1
reaction energy: +20.6 ± 0.9 kcal/mol

reactant: CCC(N=O)c1ccc(OC)cc1
product: C=O.CCC(N=O)c1ccccc1
reaction energy: +13.1 ± 0.9 kcal/mol